Computed activation energies (gas phase, electronic energies; relative to separate molecules)

C=NC(N)PC
  CPC/N=C/N   barrier 36.9 ± 0.4 kcal/mol  ([1,3] shift of a group)
  C=N.CPC=N   barrier 57.5 ± 0.5 kcal/mol
CN[C@H](O)[C@@H](N)[C@](C)(O)S
  CN[C@H](O)[C@@H](N)C(C)=S.O   barrier 41.9 ± 0.7 kcal/mol  (loss of water)
  C/N=C/[C@@H](N)[C@](C)(O)S.O   barrier 59.7 ± 0.7 kcal/mol  (loss of water)
  CN/C=C(/N)C(C)(O)S.O   barrier 61.8 ± 0.7 kcal/mol  (loss of water)
  CC(=O)S.CNC(O)CN   barrier 84.7 ± 0.7 kcal/mol
  CNC(O)C=N.C[C]S.O   barrier 90.3 ± 0.7 kcal/mol
COC1=CCC1.O
  COC1(O)CCC1   barrier 47.9 ± 0.3 kcal/mol  (addition)
  CO[C@H]1CC[C@@H]1O   barrier 67.6 ± 0.3 kcal/mol  (addition)
  CO.OC1=CCC1   barrier 73.7 ± 0.4 kcal/mol
NC1=CCC1.c1ccoc1
  N[C@]12CC[C@H]1[C@@H]1C=C[C@H]2O1   barrier 26.9 ± 0.7 kcal/mol  ([4+2] cycloaddition)
  N=C1CC[C@H]1[C@@H]1CC=CO1   barrier 37.1 ± 0.7 kcal/mol  (addition)
  N=C1CC[C@H]1[C@H]1C=COC1   barrier 39.3 ± 0.7 kcal/mol  (addition)
  N=C1CC[C@H]1[C@@H]1C=COC1   barrier 40.5 ± 0.7 kcal/mol  (addition)
  N[C@]1([C@H]2CC=CO2)C=CC1   barrier 41.8 ± 0.7 kcal/mol  (addition)
  N[C@]1([C@H]2C=COC2)C=CC1   barrier 49.7 ± 0.7 kcal/mol  (addition)
  NC1=C[C@H]([C@H]2C=CCO2)C1   barrier 65.6 ± 0.7 kcal/mol  (addition)
CC(=O)Nc1cccnc1C=[N+]=[N-]
  CC(=O)Nc1cccn2nncc12   barrier 13.6 ± 0.9 kcal/mol  (ring closure (ring of 5))
  CC1=[NH+]C2=CC=C[N-]C2=CO1.N#N   barrier 36.6 ± 0.9 kcal/mol  (loss of nitrogen)
  CC(=O)/N=N\C=C1\N=CC=CC1=N   barrier 49.3 ± 0.9 kcal/mol  (shift of a group)
  C[C@]12Nc3cccnc3[C@H]1O2.N#N   barrier 59.1 ± 2.2 kcal/mol  (loss of nitrogen)
C=CO.FC(F)(F)c1ccc(C2=CCC2)cc1
  O[C@H]1C[C@@H]2C=C(C(F)(F)F)[C@H]1C=C2C1=CCC1   barrier 35.2 ± 1.2 kcal/mol  ([4+2] cycloaddition)